Loss of ethylene: 10 computed examples (gas phase, no zero-point energy; products apart; closed-shell steps only; from a machine-learned potential)

(barrier, reaction energy; eV)
CCNC(=O)N(C)N → C=C.CN(N)C(N)=O: 3.74 ± 0.02, 0.90 ± 0.02
CCCC(C)C(=O)C[SiH3] → C=C.CC(C)C(=O)C[SiH3]: 4.09 ± 0.09, 1.07 ± 0.03
C=CC(CC)(C[SiH3])CCl → C/C=C(/C[SiH3])CCl.C=C: 2.55 ± 0.03, 0.96 ± 0.03
C=CC(CC)(C[SiH3])CCl → C=C.CC/C(=C\[SiH3])CCl: 3.40 ± 0.03, 0.99 ± 0.03
C/C=C(\P)C(C)(F)CC → C=C.CC/C(P)=C(/C)F: 2.63 ± 0.03, 1.14 ± 0.03
C=C=C(CC)[SiH](C)O → C=C.CC#C[SiH](C)O: 2.37 ± 0.03, 0.86 ± 0.02
C=CN(CC)C(=C)OCC → C=C.C=CN(CC)C(C)=O: 1.84 ± 0.03, -0.27 ± 0.03
CCOC(=C=O)/C(Cl)=C/NO → C=C.O=CC(=O)/C(Cl)=C/NO: 1.93 ± 0.03, -0.13 ± 0.03
CCC1(C)N=COC=N1 → C=C.CC1=NCOC=N1: 2.74 ± 0.03, 1.29 ± 0.03
CC/N=C(/OCC)SN → C=C.CC/N=C(/O)SN: 2.94 ± 0.03, 0.79 ± 0.03